Lowest calculated barriers found (gas phase, no zero-point energy; reactants and products apart)

Reactant: C=C=C(Br)OC.C=CC(P)CC
Product: C=CC(Br)(C/C=C(/P)CC)OC
Barrier: 36.3 ± 0.8 kcal/mol
Reaction energy: -43.5 ± 0.8 kcal/mol

---

Reactant: CN=C1CCC1.NN1C(=O)P1F
Product: C=NC1(C2(O)N(N)P2F)CCC1
Barrier: 39.1 ± 0.8 kcal/mol
Reaction energy: -10.7 ± 0.8 kcal/mol

Reactant: CN=C1CCC1.NN1C(=O)P1F
Product: CCC/C(=N/C)NN1C(=O)P1F
Barrier: 65.4 ± 0.8 kcal/mol
Reaction energy: -27.2 ± 0.8 kcal/mol

---

Reactant: NC1=C[C@@H]1[C@H](O)[SiH3]
Product: NC1=CC1.O=C[SiH3]
Barrier: 31.4 ± 0.5 kcal/mol
Reaction energy: 23.7 ± 0.5 kcal/mol

Reactant: NC1=C[C@@H]1[C@H](O)[SiH3]
Product: N[C@@]12C[C@@H]1[C@H](O)[SiH2]2
Barrier: 44.4 ± 0.5 kcal/mol
Reaction energy: -23.0 ± 0.5 kcal/mol

Reactant: NC1=C[C@@H]1[C@H](O)[SiH3]
Product: NC1=CC1C[SiH2]O
Barrier: 48.7 ± 0.6 kcal/mol
Reaction energy: -44.2 ± 0.5 kcal/mol

Reactant: NC1=C[C@@H]1[C@H](O)[SiH3]
Product: N[C]/C=C\C(O)[SiH3]
Barrier: 50.4 ± 2.1 kcal/mol
Reaction energy: 4.5 ± 0.5 kcal/mol

Reactant: NC1=C[C@@H]1[C@H](O)[SiH3]
Product: NC1=CC1.OC=[SiH2]
Barrier: 61.5 ± 0.5 kcal/mol
Reaction energy: 46.5 ± 0.5 kcal/mol

---

Reactant: O[C@@]12N[C@@]1(O)O2
Product: O=C(O)N[C]O
Barrier: 0.6 ± 2.0 kcal/mol
Reaction energy: -79.9 ± 2.0 kcal/mol

---

Reactant: CC#CC(Br)(Br)N=S
Product: C=C=C1N(S)C1(Br)Br
Barrier: 42.4 ± 2.1 kcal/mol
Reaction energy: 11.7 ± 2.1 kcal/mol

---

Reactant: C#C[C@@]1(CF)OC[C@H]1S
Product: C=C=C(CF)OCC=S
Barrier: 30.4 ± 0.6 kcal/mol
Reaction energy: -1.9 ± 0.6 kcal/mol

Reactant: C#C[C@@]1(CF)OC[C@H]1S
Product: C#C/C(=C\S)CF.C=O
Barrier: 55.2 ± 2.1 kcal/mol
Reaction energy: 4.7 ± 0.6 kcal/mol

Reactant: C#C[C@@]1(CF)OC[C@H]1S
Product: FCC1=C=COCC1S
Barrier: 60.8 ± 0.6 kcal/mol
Reaction energy: 1.8 ± 0.6 kcal/mol

Reactant: C#C[C@@]1(CF)OC[C@H]1S
Product: C#CC(CF)OCC=S
Barrier: 67.2 ± 0.7 kcal/mol
Reaction energy: 1.5 ± 0.6 kcal/mol

Reactant: C#C[C@@]1(CF)OC[C@H]1S
Product: C#C/C(CF)=[O+]\CC[S-]
Barrier: 67.6 ± 0.7 kcal/mol
Reaction energy: 37.7 ± 2.1 kcal/mol

Reactant: C#C[C@@]1(CF)OC[C@H]1S
Product: C=C1S[C@@H]2CO[C@]12CF
Barrier: 68.2 ± 2.1 kcal/mol
Reaction energy: -19.6 ± 0.6 kcal/mol

Reactant: C#C[C@@]1(CF)OC[C@H]1S
Product: C#CC(C=S)(CF)OC
Barrier: 75.8 ± 0.7 kcal/mol
Reaction energy: 3.5 ± 0.6 kcal/mol

---

Reactant: NSC/C(Br)=N\C=N\CP
Product: NS/C=C(Br)\N=C/NCP
Barrier: 29.1 ± 0.7 kcal/mol
Reaction energy: -0.8 ± 0.7 kcal/mol

Reactant: NSC/C(Br)=N\C=N\CP
Product: C=C(Br)/N=C\N(CP)SN
Barrier: 46.3 ± 0.7 kcal/mol
Reaction energy: 7.1 ± 0.7 kcal/mol

Reactant: NSC/C(Br)=N\C=N\CP
Product: C=C(Br)N/C=N/CP.N=S
Barrier: 46.5 ± 0.7 kcal/mol
Reaction energy: 40.1 ± 2.1 kcal/mol

Reactant: NSC/C(Br)=N\C=N\CP
Product: C=C(Br)N=C=NCP.NS
Barrier: 58.6 ± 0.8 kcal/mol
Reaction energy: 23.7 ± 0.7 kcal/mol

---

Reactant: OC1CC2=C1N2
Product: C=C1N/C1=C\O
Barrier: 31.9 ± 2.0 kcal/mol
Reaction energy: -62.6 ± 0.5 kcal/mol